Isomers by computed energy, kcal/mol (electronic energies, gas phase; best shapes found; from a machine-learned potential, ±0.6 kcal/mol)

C=C(O[SiH3])C(=O)OCCl  0.0
O=C(OCCl)[C@@H]1O[C@H]1[SiH3]  40.0
O=C(OCCl)C(O)C=[SiH2]  44.7
O/C(OCCl)=C1/OC1[SiH3]  79.2

C/N=C(\F)C1=C(C)C(=S)CC1  0.0
C=C1C(=S)CCC1/C(F)=N/C  9.3
C=N[C@@]1(F)[C@H]2CCC(=S)[C@]21C  23.5
C=CC(C(C)=C=S)/C(F)=N/C  35.8

NC(O)C(=O)CCO  0.0
N[C@@H](O)[C@]1(O)CCO1  12.5
NC(O)/C(O)=C\CO  15.1
N[C@@H]1O[C@@]1(O)CCO  16.6

C[C@@]12CO[C@@H](C/C1=C\Cl)C2  0.0
C=C(C)/C(=C/Cl)CC(C)=O  4.1
C=C1COC(C)C/C1=C\Cl  8.6
C=C(C=O)/C(=C/Cl)CCC  12.7
C=CC/C(=C\Cl)C(=C)CO  25.0
C=COCC(=C)C(=C)CCl  31.9

[SiH3]C1=NC(Cl)=NOS1  0.0
O=NC(Cl)/N=C1\[SiH2]S1  0.4
[SiH3]C12ON=C(Cl)N1S2  4.2
O=N/C(Cl)=N\C([SiH3])=S  13.6
O=NC1(Cl)N=C([SiH3])S1  17.0

C/C=C/C(C=N)=C\C  0.0
C/C=C(C=N)/C=C/C  1.6
C/C=C/C1=CNC1C  15.8
CC/C=C1/C=[NH+][C-]1C  54.2